Isomers by computed energy, kJ/mol (gas phase, no zero-point energy; best shapes found; ±3 kJ/mol)

C=C(C(C)=O)/C(C)=N/C  0
CC(=O)C1=C(C)N(C)C1  41
C=C1/C(=C(/C)O)CN1C  82
C/N=C(\C)C1=C(C)OC1  88
C=C1/C(=C(/C)[O-])C[NH+]1C  188

C#C[Si](=S)NCBr  0
C#C[Si@]1([S-])[NH2+][C@@H]1Br  103
C#C[Si@]1(S)N[C@@H]1Br  123
C=C1S[Si@]12N[C@@H]2Br  149

OC1=NCCC(S)=C1  0
C=N/C(O)=C\C(C)=S  109
C=N/C(O)=C\C(=C)S  137
C=NC(O)=C=C(C)S  202
C/N=C(/O)C1=C(C)S1  209
C/N=C(/O)C1=C(S)C1  223

CCOP(=O)(OC)OC(C)=O  0
COP(=O)(O)OCCC(C)=O  17
COP1(=O)OCC(C(C)O)O1  47
COP(=O)(O)OC/C=C(\C)O  61
CC(=O)CCOP1(O)(O)CO1  190